Computed barriers and reaction energies (gas phase, no zero-point energy; relative to separate molecules; ±1 kcal/mol)

CC(=O)/[CH:2]=[CH:1]\CCl.c1cc[cH:4]c([OH:3])c1>>CC(=O)[C@@H:2]([CH2:1]CCl)[C@H:4]1C=CC=CC1=[O:3]
broken O3–H5; formed C1–H5, C2–C4
activation energy 36.9 kcal/mol, energy change -6.7 kcal/mol

CC(=O)/[CH:1]=C\[CH2:2]Cl.O[c:3]1cccc[cH:4]1>>CC(=O)[C@H:1](/C=[CH:2]/Cl)[C@@H:4]1C=CC=C[C@H:3]1O
broken C2–H5; formed C1–C4, H5–C3
activation energy 53.6 kcal/mol, energy change +16.2 kcal/mol

CC(=O)/[CH:1]=C\[CH2:2]Cl.O[c:3]1cccc[cH:4]1>>CC(=O)[C@H:1](/C=[CH:2]\Cl)[C@H:4]1C=CC=C[C@@H:3]1O
broken C2–H5; formed C1–C4, H5–C3
activation energy 63.2 kcal/mol, energy change +13.6 kcal/mol

CC(/C=[CH:1]\CCl)=[O:2].Oc1cccc[cH:3]1>>C/C(=C\[CH:1](CCl)[c:3]1ccccc1O)[OH:2]
broken C3–H4; formed C1–C3, O2–H4
activation energy 78.6 kcal/mol, energy change -15.2 kcal/mol

CC(=O)OCC(=O)[CH:2]=[CH2:1].Oc1c[cH:3]cc[cH:4]1>>CC(=O)OCC(=O)[C@H:2]1[CH2:1][C@H:3]2C=C[C@@H:4]1C(O)=C2
formed C1–C3, C2–C4
activation energy 33.9 kcal/mol, energy change +0.8 kcal/mol

C=CC(=[O:1])[CH2:2]OC(C)=O.Oc1ccc[cH:3][cH:4]1>>C=C/C([O:1][CH:4]1C(O)=CC=C[CH2:3]1)=[CH:2]/OC(C)=O
broken C2–H5; formed O1–C4, H5–C3
activation energy 55.8 kcal/mol, energy change +26.8 kcal/mol